Calculated reaction energies (electronic energies, gas phase; reactants and products apart; closed-shell steps only)

{"reactant": "CC1=C(Cl)CN[SiH2]1", "reactions_kj_mol": [{"product": "CC1=CC(Cl)N[SiH2]1", "reaction_energy": -8, "error": 2}, {"product": "CC1=C(Cl)C[NH2+][SiH-]1", "reaction_energy": 140, "error": 2, "type": "[1,2] hydrogen shift"}, {"product": "C/C=C(\\Cl)CN=[SiH2]", "reaction_energy": 198, "error": 2}, {"product": "C=C(Cl)C(=C)[SiH2]N", "reaction_energy": 45, "error": 2}]}


{"reactant": "C=CC(CCO)OCC", "reactions_kj_mol": [{"product": "C/C=C/CCO.CC=O", "reaction_energy": 15, "error": 2, "type": "loss of acetaldehyde"}, {"product": "CCO[C@@H]1CCO[C@@H]1C", "reaction_energy": -44, "error": 2}, {"product": "CCOC1CCOCC1", "reaction_energy": -51, "error": 2}, {"product": "C=C/C=C/CO.CCO", "reaction_energy": 62, "error": 2, "type": "loss of ethanol"}, {"product": "C=CC(C=C)OCC.O", "reaction_energy": 60, "error": 2, "type": "loss of water"}, {"product": "C=C=CCCO.CCO", "reaction_energy": 120, "error": 2, "type": "loss of ethanol"}, {"product": "C=CC(C)OCC.C=O", "reaction_energy": 81, "error": 2, "type": "loss of formaldehyde"}]}


{"reactant": "C/C(O)=N\\N.CC1=CCC1C", "reactions_kj_mol": [{"product": "CC(=O)N(N)[C@@H]1C[C@@H](C)[C@H]1C", "reaction_energy": -141, "error": 3, "type": "addition"}, {"product": "C[C@@H]1CC[C@@]1(C)[C@](C)(O)N=N", "reaction_energy": -73, "error": 3, "type": "addition"}]}


{"reactant": "CC/N=C(\\CC)NC(C)C", "reactions_kj_mol": [{"product": "C=CC.CCNC(=N)CC", "reaction_energy": 80, "error": 3, "type": "loss of propene"}, {"product": "C=CC.CC/N=C(/N)CC", "reaction_energy": 89, "error": 3, "type": "loss of propene"}, {"product": "C.C=N/C(=C\\C)NC(C)C", "reaction_energy": 123, "error": 3, "type": "loss of methane"}, {"product": "CC.CCN=C=NC(C)C", "reaction_energy": 90, "error": 3, "type": "loss of ethane"}, {"product": "C.C/C=N/C(CC)=N/CC", "reaction_energy": 83, "error": 3, "type": "loss of methane"}]}


{"reactant": "OC1(P)C=CC1", "reactions_kj_mol": [{"product": "C=C/C=C(/O)P", "reaction_energy": -61, "error": 2, "type": "ring opening"}, {"product": "O.P=C1C=CC1", "reaction_energy": 32, "error": 2, "type": "loss of water"}, {"product": "O[C@@]12CC[C@@H]1P2", "reaction_energy": -23, "error": 2}, {"product": "C=CCC(=O)P", "reaction_energy": -83, "error": 2}, {"product": "C/C=C\\C(=O)P", "reaction_energy": -92, "error": 2}, {"product": "P[C@@]12CC[C@@H]1O2", "reaction_energy": 33, "error": 2}]}


{"reactant": "C=C(N)NN=C(C)C", "reactions_kj_mol": [{"product": "CC(C)=N/N=C(/C)N", "reaction_energy": -70, "error": 2, "type": "[1,3] hydrogen shift"}, {"product": "C=C([NH3+])[N-]N=C(C)C", "reaction_energy": 139, "error": 2, "type": "[1,3] hydrogen shift"}, {"product": "CC1(C)CC(N)=[NH+][N-]1", "reaction_energy": 49, "error": 2, "type": "ring closure (ring of 5)"}, {"product": "CC(=N)NN=C(C)C", "reaction_energy": -38, "error": 2, "type": "[1,3] hydrogen shift"}, {"product": "C=C([NH-])[NH2+]N=C(C)C", "reaction_energy": 181, "error": 2, "type": "[1,3] hydrogen shift"}, {"product": "C=C(C)NNC(=C)N", "reaction_energy": 47, "error": 2, "type": "[1,3] hydrogen shift"}]}